[1,6] hydrogen shift, calculated barrier (electronic energies, gas phase; closed-shell steps only; machine-learned potential, ±0.03 eV)

(barrier; eV)
N/C([BH2-]/[S+]=C(\Br)CCO)=N/O → NC([BH2-]SC(Br)CCO)=[N+]=O: 1.20
C=C(N=C=C(N)Cl)NN → C/C(N=C=C([NH-])Cl)=[NH+]/N: 1.75
CC(=O)OC/C=C\N[N+](=O)[O-] → CC(=O)O/C=C\C=[NH+]/N([O-])O: 2.28
COP(=O)(OC)O/C=C/CC(F)(F)F → CO[P+](O)(OC)O/C=C/[CH-]C(F)(F)F: 3.04
CS(=O)(=O)C/C=C/CC#N → CS(=O)([O-])=C/C=C/CC#[NH+]: 3.19
COP(=O)(OC)O/C=C/CF → CO[P+](O)(OC)O/C=C/[CH-]F: 3.25